Substituent effects on [R]CC(=O)C=C with silane (addition), computed (gas phase, electronic energies; relative to separate molecules; lowest routes found; from a machine-learned potential, ±0.02 eV)

R = isopropenyl: C=CC(=O)CC(=C)C.[SiH4] → C=CC(CC(=C)C)O[SiH3]

| R | barrier (eV) | reaction energy (eV) |
|---|---|---|
| fluoro | 1.51 | -1.70 |
| cyano | 1.53 | -1.69 |
| H | 1.65 | -1.56 |
| silyl | 1.67 | -1.51 |
| methoxycarbonyl | 1.62 | -1.65 |
| isopropenyl | 1.49 | -1.54 |
| chloro | 1.67 | -1.68 |
| 2-hydroxyethyl | 1.54 | -1.53 |
| trimethylsilyl | 1.60 | -1.41 |